Computed reactions and their energies (gas phase, electronic energies; products apart; closed-shell steps only; machine-learned potential, ±0.6 kcal/mol)

reactant: C=C=[C:1]=C[NH:2]N(C)C
product: C=C=[CH:1]/C=[N:2]/N(C)C
bonds: broken N2–H3; formed C1–H3
reaction energy: -18.5 kcal/mol

reactant: N=C=C(CCl)[N:1]([OH:2])[F:3]
product: N=C=C(CCl)[N:1]=[O:2].[FH:3]
bonds: broken N1–F3, O2–H4; formed F3–H4
reaction energy: -27.7 kcal/mol

reactant: N=[C:1]=C(CCl)[N:2](O)[F:3]
product: N=[C:1](/C(CCl)=[N:2]/O)[F:3]
bonds: broken N2–F3; formed C1–F3
reaction energy: -66.8 kcal/mol

reactant: F[N:3]([C:2](=C=[NH:1])CCl)[OH:4]
product: ClC[C:2]#C[NH2:1].F[N:3]=[O:4]
bonds: broken C2–N3, O4–H5; formed N1–H5
reaction energy: 2.9 kcal/mol

reactant: N=[C:1]=C(CCl)[N:2](F)[OH:3]
product: N=[C:1](/C(CCl)=[N:2]/F)[OH:3]
bonds: broken N2–O3; formed C1–O3
reaction energy: -59.6 kcal/mol